Calculated relative energies of isomers, kJ/mol (gas phase, no zero-point energy; best shapes found; from a machine-learned potential, ±3 kJ/mol)

CO[C@]1(C=O)[C@H](N)[C@@]1(N)CF < COC(=C=O)C(N)(CN)CF < COC1=C(O)NC1(CN)CF
0, 1, 36